Computed reactions, easiest found (gas phase, electronic energies; products apart; closed-shell steps only; ±0.6 kcal/mol)

# CCC(C)C(F)(F)C#N

| product | reaction energy (kcal/mol) | barrier (kcal/mol) |
|---|---|---|
| CC/C(C)=C(\F)C#N.F | 13.3 | 71.3 |
| C/C=C\C.N=C=C(F)F | 68.3 | 80.6 |
| C=CCC.N=C=C(F)F | 69.7 | 80.9 |
| CCC1CN[C]C1(F)F | 33.0 | 87.3 |
| CC1CCC(=N)C1(F)F | -5.5 | 94.4 |
| CC[C@](F)(C#N)[C@@H](C)F | 0.9 | 99.2 |
| CCC(C)(C#N)C(F)F | -5.7 | 106.8 |

# C=CC(C)(C)/N=C(\F)C(O)F

| product | reaction energy (kcal/mol) | barrier (kcal/mol) |
|---|---|---|
| C=CC(C)(C)NC(F)(F)C=O | -0.9 | 29.3 |
| F.O=CF.[C-]#[N+]C(C)(C)C=C | 22.6 | 34.8 |
| C=CC(C)(C)N=C=C(O)F.F | 41.6 | 60.8 |